Calculated reaction energies (electronic energies, gas phase; reactants and products apart; closed-shell steps only; machine-learned potential, ±0.6 kcal/mol)

From FC1(C(=S)Cl)CCOC1

| product | reaction energy (kcal/mol) | kind |
|---|---|---|
| C=COC/C(F)=C(\S)Cl | 22.8 |  |
| F.S=C(Cl)C1=CCOC1 | 7.6 | loss of hydrogen fluoride |
| C=C(F)CCOC(=S)Cl | 3.3 |  |
| C=CC(F)(CO)C(=S)Cl | 11.7 |  |

---

From O=C1OC2CC1=NN2

| product | reaction energy (kcal/mol) | kind |
|---|---|---|
| N#CCC=N.O=C=O | -90.9 | loss of carbon dioxide |
| N=NC(=C=O)CC=O | -29.1 |  |

---

From CN(S)CO.O=C(Br)NP

| product | reaction energy (kcal/mol) | kind |
|---|---|---|
| CN(S)COC(=O)Br.NP | 5.9 |  |

---

From C[C@@H]1OC[C@@H](N(C)C)S1

| product | reaction energy (kcal/mol) | kind |
|---|---|---|
| CC(=S)OCCN(C)C | 4.5 |  |

---

From CCC(O)(O)OC(=O)F

| product | reaction energy (kcal/mol) | kind |
|---|---|---|
| CCC(=O)O.O=C(O)F | -1.7 |  |
| CCC(=O)O.F.O=C=O | -12.2 |  |
| CC=C(O)O.O=C(O)F | 25.0 |  |

---

From C/C=C(/F)C(=N)NC(C)C

| product | reaction energy (kcal/mol) | kind |
|---|---|---|
| C/C=C(/F)C(=N)N.C=CC | 22.1 | loss of propene |